Easiest calculated reactions found for C=NCCC#N, by partner (gas phase, no zero-point energy; relative to separate molecules; from a machine-learned potential, ±3 kJ/mol)

| partner | products | barrier (kJ/mol) | reaction energy (kJ/mol) |
|---|---|---|---|
| methyl vinyl ether | COC(C)C/N=C/CC#N | 147 | -102 |
| ethanol | C=NCCC(=N)OCC | 219 | -53 |
| acetic acid | C=NCCC(=N)OC(C)=O | 91 | -1 |
| methylborane | C=NCCC=NBC | 20 | -160 |
| hydrogen fluoride | N#CCCNCF | 129 | -63 |
| silane | CN([SiH3])CCC#N | 194 | -152 |